C#CCN=C=O with 11 partners: lowest calculated barriers found (gas phase, no zero-point energy; relative to separate molecules; ±0.7 kcal/mol)

borane: BO/C=N/CC#C, barrier 3.5 kcal/mol, ΔE -39.6 kcal/mol
isoprene: CC1=CCC=C(CN=C=O)C1, barrier 25.6 kcal/mol, ΔE -62.2 kcal/mol
1-methoxybutadiene: COC1C=CCC(CN=C=O)=C1, barrier 27.2 kcal/mol, ΔE -58.4 kcal/mol
2-methoxybutadiene: COC1=CCC=C(CN=C=O)C1, barrier 27.5 kcal/mol, ΔE -62.2 kcal/mol
N,N-dimethylvinylamine: C#C/C=N\C(=O)CCN(C)C, barrier 29.8 kcal/mol, ΔE -10.1 kcal/mol
ethanol: C#CCNC(=O)OCC, barrier 30.5 kcal/mol, ΔE -27.2 kcal/mol
cyclopentadiene: C#CCN1C(=O)[C@H]2C=C[C@@H]1C2, barrier 30.6 kcal/mol, ΔE -15.8 kcal/mol
hydroxylamine: C#CCNC(=O)ON, barrier 31.6 kcal/mol, ΔE -24.4 kcal/mol
water: C#CCNC(=O)O, barrier 35.4 kcal/mol, ΔE -23.5 kcal/mol
methyl vinyl ether: C#C/C=N/C(=O)C(C)OC, barrier 40.6 kcal/mol, ΔE -11.4 kcal/mol
hydrogen cyanide: C#C/C=N\C(=O)C=N, barrier 44.1 kcal/mol, ΔE 4.1 kcal/mol